Calculated start, saddle point and product (electronic energies, gas phase; machine-learned potential, ±0.3 kcal/mol)

C=CC(O)C(C)(C)C → C/C=C/O.C=C(C)C

Start (Å)
C 1.812 1.627 1.526
C 1.583 1.046 0.352
C 0.234 0.955 -0.289
O 0.430 1.351 -1.644
C -0.410 -0.447 -0.182
C 0.512 -1.519 -0.755
C -1.728 -0.441 -0.959
C -0.711 -0.746 1.285
H 2.804 1.658 1.956
H 1.011 2.088 2.091
H 2.398 0.606 -0.211
H -0.441 1.661 0.211
H -0.429 1.402 -2.067
H -0.002 -2.481 -0.779
H 1.408 -1.636 -0.146
H 0.816 -1.266 -1.770
H -2.374 0.376 -0.633
H -2.264 -1.376 -0.793
H -1.565 -0.353 -2.034
H -1.196 -1.718 1.375
H 0.203 -0.764 1.877
H -1.378 0.004 1.711

Saddle point (Å), 59.4 kcal/mol above the start
C 1.397 1.214 1.586
C 1.598 1.117 0.197
C 0.513 1.210 -0.643
O 0.714 1.096 -2.000
C -0.541 -0.668 -0.031
C 0.274 -1.657 -0.818
C -1.846 -0.258 -0.664
C -0.464 -0.722 1.376
H 2.243 1.042 2.240
H 0.712 1.975 1.946
H 2.495 0.654 -0.197
H -0.350 1.793 -0.344
H -0.110 1.282 -2.451
H -0.289 -2.585 -0.951
H 1.199 -1.901 -0.297
H 0.528 -1.275 -1.807
H -2.342 0.526 -0.092
H -2.524 -1.115 -0.708
H -1.719 0.087 -1.693
H 0.027 -1.585 1.816
H 0.515 0.165 1.718
H -1.320 -0.368 1.943

Product (Å), +17.6 kcal/mol from the start
C 1.718 1.501 1.363
C 1.742 1.190 -0.098
C 0.813 1.623 -0.943
O 0.819 1.260 -2.268
C -1.002 -1.228 0.270
C -0.005 -1.979 -0.558
C -2.104 -0.558 -0.494
C -0.922 -1.164 1.601
H 2.627 2.016 1.674
H 0.866 2.132 1.614
H 2.537 0.564 -0.485
H -0.013 2.247 -0.621
H 0.186 1.799 -2.742
H -0.500 -2.768 -1.129
H 0.767 -2.433 0.059
H 0.470 -1.309 -1.278
H -2.766 0.003 0.162
H -2.697 -1.297 -1.035
H -1.688 0.119 -1.241
H -0.125 -1.658 2.139
H 1.639 0.588 1.953
H -1.653 -0.618 2.182

Bond lengths, start to saddle to product (Å; atoms in order): C3-C5 1.55, 2.24, 3.59; C8-H21 1.09, 1.36, 3.12; C1-H21 2.90, 1.38, 1.09